[1,5] hydrogen shift, calculated (electronic energies, gas phase; closed-shell steps only; from a machine-learned potential)

(reaction energy, barrier; eV)
NC(=O)/C=C(\O)CS>>N/C(O)=C/C(=O)CS  +0.22 ± 0.02  0.23 ± 0.02
O=C/C=C(/O)CC(=O)O>>O=C(O)/C=C(O)/C=C\O  -0.27 ± 0.02  0.85 ± 0.02
C=C1SC(N)=C2C(=S)NC12N>>C=C1SC(=N)C2=C(S)NC12N  +0.58 ± 0.03  0.95 ± 0.03
C=C/C=C(\O)CCC>>C/C=C\C(=O)CCC  -0.34 ± 0.01  1.06 ± 0.01
CC(C)C/C(O)=C/c1cccs1>>CC(C)CC(=O)/C=C1\CC=CS1  +0.35 ± 0.04  1.29 ± 0.04
OCC/C(O)=C/c1cccs1>>O=C(/C=C1\CC=CS1)CCO  +0.24 ± 0.03  1.35 ± 0.03
CC(C)C/C(O)=C/c1ccncc1>>CC(C)CC(=O)/C=C1/C=CN=CC1  +0.78 ± 0.04  1.59 ± 0.04
C/C(O)=C/c1ccc(C)cc1>>CC(=O)/C=C1/C=CC(C)=CC1  +0.81 ± 0.02  1.59 ± 0.02
O/C(=C\c1ccncc1)CC(F)(F)F>>O=C(/C=C1/C=CN=CC1)CC(F)(F)F  +0.81 ± 0.04  1.59 ± 0.04
C=C/C=C(/O)Cc1ccncc1>>C/C=C\C(O)=C\c1ccncc1  -0.09 ± 0.04  1.59 ± 0.04
C#C/C=C(\O)COC(F)(F)F>>C=C=CC(=O)COC(F)(F)F  -0.22 ± 0.03  1.60 ± 0.03
CC1CN(C)C=C(/C=N\O)O1>>CC1CN(C)C/C(=C\N=O)O1  +0.70 ± 0.03  1.61 ± 0.03
C/C(O)=C/c1ccc(Cl)cc1>>CC(=O)/C=C1/C=CC(Cl)=CC1  +0.84 ± 0.03  1.62 ± 0.03
Cc1ccc(/C=C(\O)CN)cc1>>CC1=CC/C(=C\C(=O)CN)C=C1  +0.87 ± 0.04  1.73 ± 0.04
COC(=O)C/C(O)=C/c1ccc(C)cc1>>COC(=O)CC(=O)/C=C1/C=CC(C)=CC1  +0.93 ± 0.03  1.77 ± 0.03
CN(C)C/C(O)=C\[N+](=O)[O-]>>C[N+](C)=C/C(O)=C\N([O-])O  +0.64 ± 0.03  1.86 ± 0.03
C=C1C(=C(C)C)C1(N)CC>>C=C(C)C1=C(C)C1(N)CC  -0.08 ± 0.03  1.95 ± 0.03
C#C/N=C(/C)CO>>C=C=N/C(C)=C\O  -0.73 ± 0.02  2.25 ± 0.02
C=C/C=C(\O)CC(=O)O>>C/C=C/C(=O)CC(=O)O  -0.38 ± 0.02  2.57 ± 0.02
C=CC(=O)N1N[C@@H](N)[C@@H]1C>>C/C=C(\[O-])[N+]1=N[C@@H](N)[C@@H]1C  +1.39 ± 0.09  2.70 ± 0.09
CC1(CS)CC=NC(=S)O1>>CC1(CS)C=CN=C(S)O1  0.00 ± 0.03  2.76 ± 0.03
CC#C/C=C(\O)CB(O)O>>CC=C=C/C(O)=C/B(O)O  -0.08 ± 0.03  3.43 ± 0.03
C=CC(=C=C=O)C(C)Cl>>C=C=C(C#CO)C(C)Cl  +1.35 ± 0.03  3.84 ± 0.03